Easiest computed reactions found for C=CCN=C=O, by partner (electronic energies, gas phase; relative to separate molecules; closed-shell steps only; machine-learned potential)

- isoprene → CC1=CCC(CN=C=O)CC1 (barrier 24.3 ± 0.8 kcal/mol, reaction energy -45.4 ± 0.8 kcal/mol)
- trimethylamine → C=CC/N=C(/O)CN(C)C (barrier 78.8 ± 0.7 kcal/mol, reaction energy -4.0 ± 0.7 kcal/mol)
- hydrogen bromide → C=CCNC(=O)Br (barrier 16.9 ± 0.5 kcal/mol, reaction energy -16.5 ± 0.5 kcal/mol)
- ozone → O=C=NCC1COOO1 (barrier 6.5 ± 1.6 kcal/mol, reaction energy -56.5 ± 1.9 kcal/mol)
- silane → C=CCN([SiH3])C=O (barrier 31.8 ± 0.5 kcal/mol, reaction energy -32.5 ± 0.5 kcal/mol)
- aniline → C=CC/N=C(/O)Nc1ccccc1 (barrier 37.5 ± 0.9 kcal/mol, reaction energy -3.9 ± 0.9 kcal/mol)
- hydrazine → C=CC/N=C(/O)NN (barrier 40.0 ± 0.6 kcal/mol, reaction energy -5.3 ± 0.6 kcal/mol)
- hydrogen fluoride → C=CCNC(=O)F (barrier 30.0 ± 0.5 kcal/mol, reaction energy -17.5 ± 0.5 kcal/mol)
- imidazole → C=C/C=N\C(=O)C1CN=CN1 (barrier 43.7 ± 0.8 kcal/mol, reaction energy 3.2 ± 0.8 kcal/mol)
- trimethylphosphine → CC(CN=C=O)CP(C)C (barrier 89.3 ± 0.7 kcal/mol, reaction energy -24.6 ± 0.7 kcal/mol)
- pyrrole → C=CCNC(=O)C1C=CN=C1 (barrier 44.9 ± 0.8 kcal/mol, reaction energy -1.7 ± 0.8 kcal/mol)